Calculated reactions (gas phase, electronic energies; relative to separate molecules; closed-shell steps only; machine-learned potential)

reaction, barrier (kcal/mol)
C=C(C)Cc1oo[nH]oc1S>>C=C(C)CC(=O)C(=[SH+])ON[O-]  6 ± 1
C=C(C)Cc1oo[nH]oc1S>>C=C(C)CC(=O)C(=O)S.N=O  6 ± 1
C/C(Cl)=C1\O[C@H](N)[C@H]1N>>C[C@H](Cl)C(=O)[C@H](N)C=N  28 ± 1
C/C(Cl)=C1\O[C@H](N)[C@H]1N>>C/C(Cl)=C(\O)C(N)C=N  35 ± 1
CNSC(=O)CCS>>CNSC1(O)CCS1  45 ± 1
CNSC(=O)CCS>>C[NH+]=[SH]1=C([O-])CCS1  53 ± 1
CNSC(=O)CCS>>CNS/C(O)=C/CS  75 ± 1
CNSC(=O)CCS>>C=N.OC(=S)CCS  81 ± 1
C/C=N/C1=C=C(C)C(C)CC1>>CC=C=C(C/C=C\C)/N=C/C  60 ± 1
C=C(SS)C(CO)C/N=C\Cl>>C=NC(Cl)C/C(=C\CO)SS  31 ± 1
C=C(SS)C(CO)C/N=C\Cl>>C/C(=C\C/N=C\Cl)SS.C=O  42 ± 1
C=C(SS)C(CO)C/N=C\Cl>>OC[C@H]1CN=C[C@]1(CCl)SS  53 ± 1
C=C(SS)C(CO)C/N=C\Cl>>C=C(C/N=C\Cl)C(=C)SS.O  69 ± 1
NC1(OCS)COC1>>C=S.NC1(O)COC1  40 ± 1
NC1(OCS)COC1>>N=C1COC1.OCS  54 ± 1
NC1(OCS)COC1>>NC1(CO)CSCO1  55 ± 1
NC1(OCS)COC1>>C=C(N)OCS.C=O  69 ± 2
CC1C=CC(C)(C)O1>>C=C(C)/C=C\C(C)O  66 ± 1
CC1C=CC(C)(C)O1>>C=C/C=C\C(C)(C)O  68 ± 1
CC1C=CC(C)(C)O1>>C.Cc1ccc(C)o1  70 ± 1
CC1C=CC(C)(C)O1>>CC(C)=C[C@H]1O[C@@H]1C  77 ± 2
CC1C=CC(C)(C)O1>>CC1=C[CH-]C(C)(C)[OH+]1  78 ± 1
CC#CC(=N)N.C[C@H](F)[C@H](C)Br>>CC(=C=C(N)N)[C@@](C)(Br)[C@H](C)F  61 ± 1
C[SiH2][C@](C)(N)[C@H]1CCO1>>C[SiH2]OCC/C=C(\C)N  34 ± 1
C[SiH2][C@](C)(N)[C@H]1CCO1>>C=CC(C)(N)[SiH2]C.C=O  62 ± 1
C[SiH2][C@](C)(N)[C@H]1CCO1>>C=C.C[SiH2]C(C)(N)C=O  69 ± 1
C[SiH2][C@](C)(N)[C@H]1CCO1>>C=C([SiH2]C)C1CCO1.N  72 ± 1
O=C(Cl)[C@H](Br)[C@@]1(Br)CCO1>>Br.O=C(Cl)/C(Br)=C1\CCO1  37 ± 1
O=C(Cl)[C@H](Br)[C@@]1(Br)CCO1>>Cl.O=C=C(Br)C1(Br)CCO1  51 ± 1
O=C(Cl)[C@H](Br)[C@@]1(Br)CCO1>>C=C.O=C(Cl)C(Br)C(=O)Br  60 ± 1
O=C(Cl)[C@H](Br)[C@@]1(Br)CCO1>>O=C(Cl)C(Br)C(=O)CCBr  61 ± 1
O=C(Cl)[C@H](Br)[C@@]1(Br)CCO1>>O=C(Cl)/C(Br)=C(\Br)CCO  64 ± 1
O=C(Cl)[C@H](Br)[C@@]1(Br)CCO1>>C=C(Br)C(Br)C(=O)Cl.C=O  70 ± 2
O=C(Cl)[C@H](Br)[C@@]1(Br)CCO1>>O/C(Cl)=C(/Br)C1(Br)CCO1  75 ± 1
C=CC1N=C1C.SC1N=N1>>C=CC1=N[C@]1(C)N1N[C@H]1S  37 ± 1
C=CC1N=C1C.SC1N=N1>>CC1=NC1CCSC1N=N1  53 ± 1
CC#CCN(C)CN>>C=C=CC.C=NCN  50 ± 1
CC#CCN(C)CN>>C=N.CC#CCNC  56 ± 1